Calculated barriers (electronic energies, gas phase; relative to the pair in contact; closed-shell steps only; from a machine-learned potential, ±0.8 kcal/mol)

O=[C:2](O)[CH2:1]c1ccccc1.[Cl-:3] → O=[C-:2]O.c1ccc([CH2:1][Cl:3])cc1 (substitution at carbon): broken C1–C2; formed C1–Cl3; barrier 68.1 kcal/mol

O=C(O)[CH2:2][c:1]1ccccc1.[Cl-:3] → [O-]C(O)=[CH2:2].c1cc[c:1]([Cl:3])cc1 (substitution at carbon): broken C1–C2; formed C1–Cl3; barrier 70.2 kcal/mol

O=[C:2](O)[CH2:1][c:3]1ccccc1.[Cl-:4] → [O-][C:2](O)([CH2:1][Cl:4])[c:3]1ccccc1 (two become one): broken C1–C3; formed C1–Cl4, C2–C3; barrier 94.7 kcal/mol